Retro-[4+2] cycloaddition, calculated barrier and reaction energy (electronic energies, gas phase; products apart; closed-shell steps only; machine-learned potential, ±0.6 kcal/mol)

(barrier, reaction energy; kcal/mol)
SC1=CNCCO1 → C=C.N=CC(=O)S: 51.0, +12.6
CC1CC(N)=CCO1 → C=CC(=C)N.CC=O: 47.3, +24.8
C[C@H]1C=NCC[C@@H]1C → C=CC.C=N/C=C/C: 64.7, +44.2
C=CC1([SiH2]C)C=CCN=C1C → C=C/C=C(/C=C)[SiH2]C.CC#N: 52.8, +16.7
C#C/C=C1/CNCN=N1 → C#CC=C=NN=C.C=N: 63.0, +41.7
CNN1C=C(C)OCC1 → C=C.CN/N=C/C(C)=O: 51.4, +9.3